Calculated relative energies of isomers, kcal/mol (electronic energies, gas phase; best shapes found; ±0.7 kcal/mol)

CC(=O)CC(=O)C[N+](=O)[O-] < O=CCCC(=O)C[N+](=O)[O-] < O=C(CC1CO1)C[N+](=O)[O-] < O=C(/C=[N+](/[O-])O)CC1CO1 < C=[N+]([O-])OC(=O)CC1CO1 < O=C1CC2CO[N+]([O-])(C1)O2 < [CH2-]/[O+]=C/CC(=O)C[N+](=O)[O-] < O=NO[C@]1([O-])C[C@H]2C[O+]2C1
0, 4, 29, 32, 38, 42, 75, 80